[4+2] cycloaddition, calculated (gas phase, no zero-point energy; relative to separate molecules; machine-learned potential, ±4 kJ/mol)

(barrier, reaction energy; kJ/mol)
C=C(Cl)C(=O)O.C=CC=C=NC → C/N=C1\C=CCC(Cl)(C(=O)O)C1: 75, -228
CC(F)(F)C#N.S=C=NC=S → CC(F)(F)c1nc(=S)ncs1: 92, -80
C=C1CC1(C)Cl.C=C=C/C=C/C → C=C1C=C[C@H](C)C[C@]12C[C@]2(C)Cl: 93, -291
C#C/C(O)=C/N.CNC=C(O)O → CN[C@H]1[C@@H](N)C(O)=C=CC1(O)O: 127, -72
N#C/C=C\O.O=C(O)c1conn1 → N#C[C@H]1[C@@H](O)[C@H]2ON1N=C2C(=O)O: 175, 77
C/C(N)=C/C#N.N=C1CSCS1 → C[C@]1(N)C=C=N[C@]2(CSCS2)N1: 180, 163